Calculated reaction path (gas phase, electronic energies; ±1.5 kJ/mol)

ClC1CO1.[F-] → O=CCF.[Cl-]

8
reactant, positions in Å
C 0.324 -0.382 0.725
O 1.260 0.400 0.089
C -0.184 0.577 -0.236
Cl 0.143 -0.098 2.488
H 0.350 -1.447 0.545
H -0.565 1.496 0.194
H -0.527 0.222 -1.248
F -1.140 -0.416 -2.566

8
transition state, 27 kJ/mol above the reactant
C 0.471 -0.433 0.457
O 1.492 0.319 -0.030
C -0.107 0.463 -0.503
Cl 0.076 -0.177 2.212
H 0.496 -1.507 0.313
H -0.446 1.423 -0.174
H -0.159 0.173 -1.531
F -2.160 0.091 -0.755

8
product, -193 kJ/mol relative to the reactant
C 0.734 -0.364 -0.074
O 1.845 -0.030 -0.420
C -0.512 0.331 -0.568
Cl -0.357 0.442 2.705
H 0.557 -1.220 0.587
H -1.074 0.703 0.285
H -0.246 1.113 -1.276
F -1.285 -0.622 -1.246

Bond lengths, start to saddle to product (Å; atoms in order): C1–Cl4 1.79, 1.82, 3.09; O2–C3 1.49, 1.67, 2.39; C3–F8 2.71, 2.10, 1.40